Calculated relative energies of isomers, kJ/mol (gas phase, no zero-point energy; best shapes found; machine-learned potential)

C[C@H]1C(=O)S[C@H]1S < C/C(=C\S)C(=O)S < CC(C=S)C(=O)S < CC(C=S)C(O)=S < CC1=C(S)OC1S
0, 10 ± 2, 30 ± 2, 40 ± 2, 150 ± 2

---

C=C/N=C1/SC1=C < C=C1SC12CC=N2 < C#CSC1=NCC1 < C#CC1(S)CC=N1 < C=C(S)C1=NC=C1 < C#[N+]C(=C)C(=C)[S-] < CC1=[S+]C12C=C[N-]2
0, 9 ± 2, 44 ± 2, 54 ± 2, 92 ± 2, 161 ± 9, 199 ± 9

---

C=CC1(C)CCSN1 < C[C@H]1[C@H]2CSN[C@@]12C < C=CC(C)(N)CC=S < C[C@H]1N2SCC[C@@]12C < C=CC(C)(C=C)NS
0, 28 ± 2, 29 ± 2, 33 ± 2, 86 ± 2

---

C=NC/C(C)=C\C(=N)F < CC1=CC(F)=NN(C)C1 < CC1=CC(F)N=[N+](C)[CH-]1 < CC1=CN(C)NC(F)=C1 < CC1C=C(F)[N-][N+](C)=C1
0, 18 ± 3, 47 ± 3, 78 ± 3, 79 ± 3

---

C/N=C/C(C)(O)C(=O)Cl < CN[C@H]1O[C@@]1(C)C(=O)Cl < C/N=C/[C@]1(C)O[C@@]1(O)Cl
0, 62 ± 3, 100 ± 3

---

Cl[C@H]1S[C@@H]2OCN1S2 < Cl/C=N/COC1SS1 < S=CN1CO[CH-][S+]1Cl < SC(Cl)N1CO[C]S1
0, 32 ± 2, 124 ± 2, 146 ± 3